Computed reactions, easiest found (gas phase, no zero-point energy; reactants and products apart; closed-shell steps only; from a machine-learned potential)

reaction, reaction energy, barrier (kcal/mol)
CCC(C)(O)NSC>>CCC(C)=O.CSN  11.1 ± 0.6  46.9 ± 0.6
CCC(C)(O)NSC>>CC/C(C)=N/SC.O  8.3 ± 0.6  57.4 ± 0.6
CCC(C)(O)NSC>>CC/C(C)=N\SC.O  9.0 ± 0.6  59.4 ± 0.6
CCC(C)(O)NSC>>C=S.CCC(C)(N)O  18.7 ± 0.6  60.5 ± 0.6
CCC(C)(O)NSC>>C/C=C(/C)NSC.O  17.8 ± 0.6  65.9 ± 0.6
CCC(C)(O)NSC>>C.CCC(=O)NSC  -1.4 ± 0.6  80.3 ± 0.6
CCC(C)(O)NSC>>CCC(C)=N.CSO  22.6 ± 0.6  82.5 ± 0.6
CCC(C)(O)NSC>>CC.CS/N=C(\C)O  9.1 ± 0.6  96.8 ± 0.6
OC1=COCCO1>>C=C.O=CC(=O)O  -4.0 ± 0.3  45.7 ± 0.3
OC1=COCCO1>>O=C=COCCO  18.0 ± 0.3  52.5 ± 0.3
OC1=COCCO1>>O=C1COCCO1  -19.9 ± 0.3  53.4 ± 0.3
C#CC=C=CCl.CS/C=C(\N)Cl>>C#C[CH-]/C(=C\Cl)[NH2+]/C(Cl)=C\SC  18.1 ± 0.8  30.7 ± 0.8
NOC(CF)C1=CC1>>FCC=C1CC1.N=O  10.1 ± 0.6  41.4 ± 0.7
NOC(CF)C1=CC1>>C=C(ON)C1=CC1.F  5.0 ± 0.6  64.9 ± 0.6
CC1(C(N)=O)NCCNS1>>C/C(=N\CC[NH2+][S-])C(N)=O  18.3 ± 0.7  36.7 ± 0.7
CC1(C(N)=O)NCCNS1>>CC1(C(=N)O)NCCNS1  15.2 ± 0.7  49.2 ± 0.7
CC1(C(N)=O)NCCNS1>>CC1=NCCNS1.N[C]O  53.2 ± 0.7  56.8 ± 0.7
CC1(C(N)=O)NCCNS1>>CC(S)(NCC=N)C(N)=O  2.6 ± 0.7  67.5 ± 2.1
CC1(C(N)=O)NCCNS1>>C=C(SNCCN)C(N)=O  14.4 ± 0.7  75.8 ± 0.7
CC1(C(N)=O)NCCNS1>>CC1NCCNS1.N=C=O  20.5 ± 0.7  87.8 ± 0.7
COCC1C[O+]1[B-](F)(F)F>>COCC(F)COB(F)F  -8.9 ± 0.7  36.8 ± 0.7
COCC1C[O+]1[B-](F)(F)F>>COCC(CF)OB(F)F  -8.9 ± 0.7  40.7 ± 0.7
C/C=C(/Cl)C(C)=S>>C=C/C(Cl)=C(/C)S  0.1 ± 0.5  26.3 ± 0.5
C/C=C(/Cl)C(C)=S>>CC1=C(Cl)C(C)S1  -3.2 ± 0.5  30.4 ± 0.5
C/C=C(/Cl)C(C)=S>>C=C(S)/C(Cl)=C\C  3.6 ± 0.5  57.6 ± 0.5
C/C=C(/Cl)C(C)=S>>C=C[C@@]1(Cl)S[C@@H]1C  3.2 ± 0.5  59.8 ± 2.1
C/C=C(/Cl)C(C)=S>>CC/C(Cl)=C1\CS1  8.2 ± 0.5  65.0 ± 2.1
CC[C@@]1(C)OC=C[C@@H]1C>>C=C(CC)C(C)/C=C\O  13.5 ± 0.4  57.5 ± 0.4
CC[C@@]1(C)OC=C[C@@H]1C>>C/C=C(\C)C(C)/C=C\O  10.7 ± 0.4  59.5 ± 0.4
CC[C@@]1(C)OC=C[C@@H]1C>>C/C=C(\C)C(C)CC=O  5.2 ± 0.4  67.0 ± 0.4
CC[C@@]1(C)OC=C[C@@H]1C>>CC/C(C)=C(/C)CC=O  4.8 ± 0.4  67.4 ± 0.4
CC[C@@]1(C)OC=C[C@@H]1C>>C=C(CC)C(C)CC=O  5.9 ± 0.4  67.9 ± 0.4
CC[C@@]1(C)OC=C[C@@H]1C>>CCC(C)(C)/C=C\C=O  7.0 ± 0.4  68.7 ± 0.5